Ring closure (ring of 6), calculated (electronic energies, gas phase; closed-shell steps only; from a machine-learned potential)

reaction energy, barrier in kcal/mol
BC(=C=C=C)CN=C | [BH2-]=C1C#CC[N+](=C)C1 | +42 ± 1 | 51 ± 1
CCC(C)C(=C=C=S)C=O | CCC(C)C1=COSC#C1 | +52 ± 1 | 59 ± 2
C=C/C(S)=C(/N)C(=C)CF | NC1=C(CF)CCC=C1S | -18 ± 1 | 28 ± 1
C=N/N=C(\C=O)NP | PNC1=COCN=N1 | +16 ± 1 | 34 ± 1
O=C=C(F)/N=N\C1=CC1 | O=C1C(F)=NN=C2CC12 | -49 ± 1 | 4 ± 1